C/N=C/CO with 7 partners: lowest calculated barriers found (gas phase, electronic energies; relative to separate molecules; closed-shell steps only)

methylenetrimethylphosphorane: C/N=C/COP(C)(C)(C)C, barrier 3 ± 1 kcal/mol, ΔE -20 ± 1 kcal/mol
hydrogen chloride: CNC(Cl)CO, barrier 10 ± 1 kcal/mol, ΔE -14 ± 1 kcal/mol
formonitrile oxide: CN1C=NOC1CO, barrier 14 ± 1 kcal/mol, ΔE -40 ± 1 kcal/mol
N,N-dimethylvinylamine: C=NC(CO)CCN(C)C, barrier 32 ± 1 kcal/mol, ΔE -18 ± 1 kcal/mol
methanol: CNC(CO)OC, barrier 45 ± 1 kcal/mol, ΔE -14 ± 1 kcal/mol
hydroxylamine: CNC(CO)ON, barrier 47 ± 1 kcal/mol, ΔE -14 ± 1 kcal/mol
cyclopentadiene: OC/C=N/CC1C=CCC1, barrier 51 ± 2 kcal/mol, ΔE -20 ± 1 kcal/mol